Easiest reactions found, calculated (gas phase, no zero-point energy; reactants and products apart; closed-shell steps only; machine-learned potential)

Reactions of C=C(OC)[S+]1[BH2-]C1C
  C=C[BH2-]/[S+]=C(\C)OC   energy change 4.2 ± 0.6 kcal/mol   barrier 30.1 ± 0.6 kcal/mol
  C=C[BH2-]/[S+]=C(/C)OC   energy change 5.5 ± 0.6 kcal/mol   barrier 32.3 ± 0.6 kcal/mol
  C=C([BH2-]/[S+]=C/C)OC   energy change 7.0 ± 0.6 kcal/mol   barrier 38.3 ± 0.6 kcal/mol
  COC1=[S+][BH2-]C(C)C1   energy change -23.3 ± 0.6 kcal/mol   barrier 39.0 ± 0.6 kcal/mol  ([1,3] shift of a group)
  [CH2-]/[O+]=C(\C)[S+]1[BH2-]C1C   energy change 43.0 ± 0.6 kcal/mol   barrier 60.0 ± 0.6 kcal/mol  ([1,4] hydrogen shift)

Reactions of COC(=O)ON.C[C@@H]1CC[C@@H]1P
  CO[C@H](ON)OP[C@H]1CC[C@H]1C   energy change -1.8 ± 0.8 kcal/mol   barrier 63.7 ± 0.8 kcal/mol  (addition)
  COP[C@H]1CC[C@H]1C.NOC=O   energy change -0.4 ± 0.8 kcal/mol   barrier 71.5 ± 0.8 kcal/mol

Reactions of CCOC(=O)N(O)CBr
  C=C.O=C(O)N(O)CBr   energy change 19.3 ± 0.6 kcal/mol   barrier 51.4 ± 0.6 kcal/mol  (loss of ethylene)
  CCOC(=O)/N=C\Br.O   energy change -18.8 ± 0.6 kcal/mol   barrier 70.4 ± 0.7 kcal/mol  (loss of water)
  C=O.CC(=O)N(O)CBr   energy change 24.7 ± 0.6 kcal/mol   barrier 106.8 ± 0.7 kcal/mol  (loss of formaldehyde)

Reactions of N/C=C1/CCNC1N
  N.N=CC1=CNCC1   energy change 9.3 ± 0.6 kcal/mol   barrier 36.3 ± 0.6 kcal/mol  (loss of ammonia)
  N=C/C(=C\N)CCN   energy change 2.7 ± 0.6 kcal/mol   barrier 70.6 ± 0.6 kcal/mol
  N=C[C@@H]1CCN[C@H]1N   energy change 2.0 ± 0.6 kcal/mol   barrier 72.8 ± 0.6 kcal/mol  ([1,3] hydrogen shift)
  N/C=C1/[CH-]C[NH2+]C1N   energy change 59.7 ± 0.6 kcal/mol   barrier 73.7 ± 0.6 kcal/mol  (hydrogen shift)
  C=NC(N)C(=C)CN   energy change 22.5 ± 0.6 kcal/mol   barrier 78.4 ± 2.1 kcal/mol
  N=CC1=CCNC1N.[H][H]   energy change 34.1 ± 0.6 kcal/mol   barrier 95.5 ± 0.6 kcal/mol  (loss of hydrogen)